Loss of hydrogen, calculated (gas phase, no zero-point energy; products apart; closed-shell steps only; from a machine-learned potential)

reaction energy, barrier in kcal/mol
CC(O)CCCl | CC(=O)CCCl.[H][H] | 21.6 ± 0.4 | 90.9 ± 0.5
CC[SiH2][SiH3] | C/C=[SiH]\[SiH3].[H][H] | 51.9 ± 0.3 | 95.7 ± 0.3
CN1CCC(S)(CN)S1 | CN1CCC([S-])(C=[NH2+])S1.[H][H] | 45.9 ± 0.6 | 67.3 ± 0.6
OC(O)Br | O=C(O)Br.[H][H] | 12.7 ± 0.3 | 86.0 ± 0.3
BOCCCPC | CPC1BOCC1.[H][H] | 7.6 ± 0.5 | 48.0 ± 0.5
CC[SiH2][SiH3] | [H][H].[SiH3][SiH]1CC1 | 42.9 ± 0.3 | 94.3 ± 0.3
CS[C@H]1COC[C@H]1O | CSC1COCC1=O.[H][H] | 23.0 ± 0.6 | 95.7 ± 0.6
CN[SiH2]CF | C/N=[SiH]/CF.[H][H] | 56.0 ± 0.3 | 83.2 ± 0.3
CC(C)(Cl)CCS | CC1(Cl)CCSC1.[H][H] | 18.7 ± 0.5 | 99.4 ± 2.1
C1OCSCP1 | C1=PCOCS1.[H][H] | 32.4 ± 0.4 | 99.0 ± 2.0